Calculated relative energies of isomers, kJ/mol (electronic energies, gas phase; best shapes found)

isomer,energy
NCC1=C(CN)OC(=O)NC1,0
NCC(=O)C(CN)CN=C=O,16 ± 3
NCC1=C(CN)OC(O)=NC1,57 ± 3
NC/C(O)=C(\CN)CN=C=O,60 ± 3
NCC1=C2CNC(O)(NC1)O2,168 ± 3

isomer,energy
CC1O[NH2+][BH-]2CN=C21,0
CC(ON)C1=[N+]2C[BH-]12,21 ± 2
B=C(N=C)C(C)ON,129 ± 2

isomer,energy
CC1CSN(CO)C1=O,0
CC1CSCN(O)C1=O,105 ± 3
CC1=C(O)N(O)CSC1,193 ± 3
CC(C=O)CS/C=N/O,195 ± 3
CC1=C([O-])[NH+](O)CSC1,238 ± 3

isomer,energy
N=CCBr,0
N/C=C/Br,13 ± 1
[NH3+]/C=[C-]/Br,262 ± 1
BrC1[CH-][NH2+]1,276 ± 1

isomer,energy
CC/C(C)=N\C(C)=C/Cl,0
C=C(C)/N=C(/C)C(C)Cl,1 ± 3
C/C=C(C)/N=C(\C)CCl,8 ± 3
C/C=C(C)/N=C(/C)CCl,9 ± 3
C=C(CC)N/C(C)=C\Cl,26 ± 3

isomer,energy
CC1=CNCC(=O)C=N1,0
C=C1C=N[C@@]2(C)N[C@H]2O1,79 ± 3
CC1=COC2(C=N1)CN2,92 ± 3
CC1=NC=C2CNC1O2,175 ± 3
C[C@@H]1N=CC2=CN[C@@H]1O2,178 ± 3
CC1=NC[C@@]23CN2[C@@H]1O3,225 ± 3

isomer,energy
C=C1C=C(C=O)C(Cl)O1,0
O=C/C(=C/Cl)C1CC1=O,129 ± 3
O[C@@H]1OC2=C[C@@H]2/C1=C\Cl,312 ± 3

isomer,energy
CN(N)C1CCOC1,0
C=CC(CO)N(C)N,34 ± 2
C[C@@H]1NN(C)[C@@H]1CO,46 ± 2
C[C@@H]1OC[C@@H]1N(C)N,62 ± 2

isomer,energy
CC#CC(O)(CN)C(=O)CC,0
C/C=C1/O/C(=C/C)C1(O)CN,44 ± 3
CC#CC(O)(CN)/C(O)=C\C,56 ± 3

isomer,energy
C=NN/C=C(/C)Br,0
C/N=N/C=C(/C)Br,7 ± 2
C=C(Br)/C=N/NC,14 ± 2
CN1N=CC1(C)Br,48 ± 2
CNN=C=C(C)Br,67 ± 2